Calculated reactions, lowest barriers found (gas phase, electronic energies; reactants and products apart; ±0.03 eV)

CC(=S)C(=N)S.CN1NC1N
- CC(=S)C(=N)NC1NN1C.S: activation energy 1.84 eV, energy change -0.06 eV